Easiest reactions found, calculated (gas phase, electronic energies; reactants and products apart; closed-shell steps only; from a machine-learned potential)

{
 "reactant": "CO[C@H]([SiH3])[C@H](C)C#N",
 "reactions_kcal_mol": [
  {
   "product": "CO[SiH2]CC(C)C#N",
   "barrier": 59.8,
   "reaction_energy": -43.8,
   "error": 0.6
  },
  {
   "product": "CC(C#N)C=[SiH2].CO",
   "barrier": 66.1,
   "reaction_energy": 30.1,
   "error": 0.6,
   "type": "loss of methanol"
  },
  {
   "product": "CO[C@@H]1[SiH2]N=C[C@H]1C",
   "barrier": 76.2,
   "reaction_energy": -13.1,
   "error": 0.6
  },
  {
   "product": "CO[C@@H](C#N)[C@@H](C)[SiH3]",
   "barrier": 80.0,
   "reaction_energy": -2.7,
   "error": 0.6
  },
  {
   "product": "C[C@@H]1C(=N)CO[C@@H]1[SiH3]",
   "barrier": 94.9,
   "reaction_energy": -1.9,
   "error": 0.6
  }
 ]
}


{
 "reactant": "C1=NCONC1.C=NOC(N)F",
 "reactions_kcal_mol": [
  {
   "product": "N[C@H](F)ONC[C@@H]1CNOC=N1",
   "barrier": 40.5,
   "reaction_energy": -23.9,
   "error": 0.8,
   "type": "addition"
  },
  {
   "product": "CN(O[C@H](N)F)[C@@H]1CNOC=N1",
   "barrier": 41.6,
   "reaction_energy": -20.1,
   "error": 0.9,
   "type": "addition"
  }
 ]
}


{
 "reactant": "O=C1CNC2(OCCN2O)O1",
 "reactions_kcal_mol": [
  {
   "product": "O=C1CN=C(N(O)CCO)O1",
   "barrier": 46.5,
   "reaction_energy": 5.1,
   "error": 0.8
  },
  {
   "product": "O=C1CNC2(OCC[NH+]2[O-])O1",
   "barrier": 48.2,
   "reaction_energy": 16.0,
   "error": 0.8,
   "type": "[1,2] hydrogen shift"
  },
  {
   "product": "O=C1CNC2(O)OCCN2O1",
   "barrier": 58.5,
   "reaction_energy": 1.2,
   "error": 0.8
  },
  {
   "product": "O[C@]12CN[C@@]3(OCCN3O1)O2",
   "barrier": 60.0,
   "reaction_energy": 15.2,
   "error": 0.8
  },
  {
   "product": "O=C=CNC1(O)OCCN1O",
   "barrier": 80.9,
   "reaction_energy": 32.6,
   "error": 0.8
  }
 ]
}


{
 "reactant": "C#CCC[SH+][BH2-]C",
 "reactions_kcal_mol": [
  {
   "product": "C=C=C.C=[S+][BH2-]C",
   "barrier": 40.4,
   "reaction_energy": 26.9,
   "error": 0.6
  },
  {
   "product": "C=C1CC[S+]1[BH2-]C",
   "barrier": 65.3,
   "reaction_energy": -17.0,
   "error": 2.1
  }
 ]
}


{
 "reactant": "C[C@H]1[C@@H]2CO[C@H](O)[C@H]1C2",
 "reactions_kcal_mol": [
  {
   "product": "C[C@H]1[C@H](CO)C[C@@H]1C=O",
   "barrier": 42.0,
   "reaction_energy": 3.4,
   "error": 0.4
  },
  {
   "product": "C[C@@H]1CC[C@H]1COC=O",
   "barrier": 83.9,
   "reaction_energy": -7.2,
   "error": 0.4
  },
  {
   "product": "C[C@H]1[C@@H]2CO[C@@H](C2)[C@@H]1O",
   "barrier": 88.1,
   "reaction_energy": -12.2,
   "error": 0.4
  }
 ]
}


{
 "reactant": "C=C1C=C(NS)CCC1=O",
 "reactions_kcal_mol": [
  {
   "product": "C=C1C/C(=[NH+]\\[S-])CCC1=O",
   "barrier": 30.5,
   "reaction_energy": 4.3,
   "error": 0.7,
   "type": "[1,4] hydrogen shift"
  },
  {
   "product": "C=C1C/C(=N/S)CCC1=O",
   "barrier": 62.0,
   "reaction_energy": -0.3,
   "error": 0.7,
   "type": "[1,3] hydrogen shift"
  },
  {
   "product": "CC1=CC(NS)=CCC1=O",
   "barrier": 74.8,
   "reaction_energy": -1.4,
   "error": 0.7,
   "type": "[1,5] hydrogen shift"
  },
  {
   "product": "C=C/C(=C\\C(=C)C=O)NS",
   "barrier": 84.0,
   "reaction_energy": 25.9,
   "error": 0.8
  }
 ]
}


{
 "reactant": "CC(C)[SiH](O)C(C)(C)C=C=O",
 "reactions_kcal_mol": [
  {
   "product": "CC(C)[SiH]1OC(O)=CC1(C)C",
   "barrier": 43.2,
   "reaction_energy": -5.5,
   "error": 0.8
  },
  {
   "product": "CC(C)[SiH]1OC(=O)CC1(C)C",
   "barrier": 47.2,
   "reaction_energy": -26.9,
   "error": 0.8
  },
  {
   "product": "CC(C)=CC=O.CC(C)[SiH]=O",
   "barrier": 56.3,
   "reaction_energy": 36.5,
   "error": 0.8
  },
  {
   "product": "C=C(C)C.CC(C)[SiH]=O.[C-]#[O+]",
   "barrier": 58.1,
   "reaction_energy": 39.6,
   "error": 0.8
  },
  {
   "product": "CC(C)C=C=O.CC(C)[SiH]=O",
   "barrier": 71.5,
   "reaction_energy": 40.7,
   "error": 0.8
  },
  {
   "product": "CC(C)[Si@]1(O)[C@H](C=O)C1(C)C",
   "barrier": 72.6,
   "reaction_energy": 4.7,
   "error": 0.8
  }
 ]
}


{
 "reactant": "CCC(C)(N)CON",
 "reactions_kcal_mol": [
  {
   "product": "CCC(C)(N)C=O.N",
   "barrier": 75.3,
   "reaction_energy": -34.0,
   "error": 0.6,
   "type": "loss of ammonia"
  },
  {
   "product": "C.CCC(=N)CON",
   "barrier": 86.7,
   "reaction_energy": 15.7,
   "error": 2.1,
   "type": "loss of methane"
  },
  {
   "product": "CCC(C)=N.CON",
   "barrier": 101.2,
   "reaction_energy": 17.6,
   "error": 0.6
  }
 ]
}


{
 "reactant": "C=C1CONC1(C)S",
 "reactions_kcal_mol": [
  {
   "product": "C=C1CO[NH2+]C1(C)[S-]",
   "barrier": 30.6,
   "reaction_energy": 21.4,
   "error": 0.6,
   "type": "[1,3] hydrogen shift"
  },
  {
   "product": "C=C1CON=C1C.S",
   "barrier": 37.3,
   "reaction_energy": 1.0,
   "error": 0.6,
   "type": "loss of hydrogen sulfide"
  },
  {
   "product": "C=C1CONC1=C.S",
   "barrier": 47.0,
   "reaction_energy": 21.6,
   "error": 0.6,
   "type": "loss of hydrogen sulfide"
  },
  {
   "product": "C[C@]12CON[C@@]1(C)S2",
   "barrier": 55.7,
   "reaction_energy": -3.8,
   "error": 2.1
  },
  {
   "product": "C=C1COC1(C)NS",
   "barrier": 60.1,
   "reaction_energy": -6.1,
   "error": 0.7
  },
  {
   "product": "C=C1[CH-]O[NH2+]C1(C)S",
   "barrier": 72.4,
   "reaction_energy": 63.6,
   "error": 0.6,
   "type": "hydrogen shift"
  }
 ]
}


{
 "reactant": "C=NC(O)C#CO",
 "reactions_kcal_mol": [
  {
   "product": "C=[NH+]C(O)C#C[O-]",
   "barrier": 35.7,
   "reaction_energy": 4.5,
   "error": 0.5,
   "type": "[1,5] hydrogen shift"
  },
  {
   "product": "C#N.OC=C=CO",
   "barrier": 37.1,
   "reaction_energy": -7.6,
   "error": 0.5,
   "type": "loss of hydrogen cyanide"
  },
  {
   "product": "C=NC=C=C=O.O",
   "barrier": 42.8,
   "reaction_energy": -7.9,
   "error": 0.5,
   "type": "loss of water"
  },
  {
   "product": "C=NC=C=C(O)O",
   "barrier": 54.7,
   "reaction_energy": -12.5,
   "error": 0.5,
   "type": "[1,3] shift of a group"
  },
  {
   "product": "OC1=CC(O)=NC1",
   "barrier": 61.1,
   "reaction_energy": -64.3,
   "error": 0.5
  },
  {
   "product": "C=NC(O)C=C=O",
   "barrier": 61.3,
   "reaction_energy": -33.6,
   "error": 0.5
  }
 ]
}


{
 "reactant": "C=C=C(O)ON.CCC(=S)OO",
 "reactions_kcal_mol": [
  {
   "product": "C=C(C(=O)ON)C(S)(CC)OO",
   "barrier": 6.2,
   "reaction_energy": -49.3,
   "error": 0.9,
   "type": "addition"
  },
  {
   "product": "C=C=C(ON)OC(S)(CC)OO",
   "barrier": 33.7,
   "reaction_energy": -4.2,
   "error": 0.9,
   "type": "addition"
  }
 ]
}


{
 "reactant": "C1=COCPC=1.CO[C-]1[S+]2OC12N",
 "reactions_kcal_mol": [
  {
   "product": "COC1(C2=COCPC2)SOC1=N",
   "barrier": 6.2,
   "reaction_energy": -75.6,
   "error": 1.0
  },
  {
   "product": "CO[C@]1([C@H]2C=COCP2)SOC1=N",
   "barrier": 7.0,
   "reaction_energy": -69.5,
   "error": 1.0
  }
 ]
}